Calculated relative energies of isomers, kcal/mol (gas phase, no zero-point energy; best shapes found; from a machine-learned potential)

| isomer | energy |
|---|---|
| C[C@@H]1[C@@H](Br)C(=O)N1C | 0 |
| C=N[C@H](C)[C@@H](Br)C=O | 16 ± 1 |
| C[C@@H]1[C@@H](C(=O)Br)N1C | 19 ± 1 |
| CNC(C)C(Br)=C=O | 26 ± 1 |

| isomer | energy |
|---|---|
| C/C=C(\F)C(Cl)Br | 0 |
| CC/C(F)=C(/Cl)Br | 2 ± 1 |
| FC1(C(Cl)Br)CC1 | 9 ± 1 |

| isomer | energy |
|---|---|
| COC(=O)OP1CCN=N1 | 0 |
| C=NN1CP1OC(=O)OC | 23 ± 1 |
| C/N=N\C=P\OC(=O)OC | 33 ± 1 |

| isomer | energy |
|---|---|
| C/C(C=S)=C(\P)C(C)Br | 0 |
| CS/C=C/C(=P)C(C)Br | 1 ± 1 |
| CS/C=C\C(=P)C(C)Br | 1 ± 1 |
| CSC=C=C(P)C(C)Br | 14 ± 1 |

| isomer | energy |
|---|---|
| C=C(C)C(Cl)CN | 0 |
| CC1(C)NCC1Cl | 5 ± 1 |
| C=C(C)[C-](Cl)C[NH3+] | 57 ± 1 |

| isomer | energy |
|---|---|
| N/C=C(/S)C(=O)SN | 0 |
| NCC1SNSC1=O | 13 ± 1 |
| NCC(=S)C(=O)SN | 14 ± 1 |
| NSC(=O)/C([S-])=C\[NH3+] | 32 ± 1 |
| N=[S+]C(=O)C([S-])CN | 61 ± 2 |

| isomer | energy |
|---|---|
| C[C@H]1C=NN(C)[C@@H]([C@H](N)O)C1 | 0 |
| C[C@@H]1C[C@@H]2[C@H](N)O[C@H]1NN2C | 3 ± 1 |
| C[C@@H]1C[C@H](C=N)N(C)N[C@@H]1O | 7 ± 1 |

| isomer | energy |
|---|---|
| CC(=O)OC(C)/C=C\C=O | 0 |
| COC1(C)OC=CC=CO1 | 23 ± 1 |
| CO[C@@]12C[C@@H](C=CCO1)O2 | 33 ± 1 |
| C=C(OC)O/C=C\CC=O | 40 ± 1 |

| isomer | energy |
|---|---|
| C=CCC1=CC(=C)C1=S | 0 |
| C#CC(=S)C(=C)CC=C | 11 ± 1 |
| C=C1C=C=C(S)C(=C)C1 | 16 ± 1 |
| C=C1CC2CC=C=C1S2 | 16 ± 1 |
| C=C1CC2C=C=C1SC2 | 21 ± 1 |

| isomer | energy |
|---|---|
| CCN/C(C)=C\C(N)=O | 0 |
| CC/N=C(/C)CC(N)=O | 8 ± 1 |
| CC/N=C(/C)CC(=N)O | 18 ± 1 |
| CC/N=C(C)\C=C(\N)O | 26 ± 1 |